Isomers, calculated energies in kcal/mol (electronic energies, gas phase; best shapes found; ±0.6 kcal/mol)

| isomer | energy |
|---|---|
| CC(CCO)[SiH2]N(C)N | 0.0 |
| CN(N)C(C)([SiH3])CCO | 23.0 |
| C[NH+](N)C(C)([SiH2-])CCO | 68.0 |

---

| isomer | energy |
|---|---|
| CC1=C(C)C(=N)C(=O)N1 | 0.0 |
| CC1=C(C)C(=N)C(=N)O1 | 13.8 |
| C=C=C(C)C(=N)C(N)=O | 30.7 |
| C#C/C(C)=C(\N)C(N)=O | 31.4 |
| C=C=C(C)C(=N)C(=N)O | 44.8 |